Calculated reaction energies (gas phase, electronic energies; products apart; from a machine-learned potential, ±2 kJ/mol)

reactant: N=C[C:2](C/[N:3]=C\[CH3:4])=[CH2:1]
product: N=C[C:2]1([CH3:1])C[N:3]1C=[CH2:4]
bonds: broken C4-H5; formed C1-H5, C2-N3
reaction energy: 58 kJ/mol

reactant: C/C=N\[CH2:4]C(=[CH2:1])[CH:2]=[NH:3]
product: C/C=N\[CH:4]=C1\[CH2:1][CH:2]1[NH2:3]
bonds: broken C4-H5; formed C1-C2, N3-H5
reaction energy: 99 kJ/mol

reactant: C/[CH:4]=N\[CH2:3][C:2](C=N)=[CH2:1]
product: C[C@H:4]1N=[CH:3][C@H:2](C=N)[CH2:1]1
bonds: broken C3-H5; formed C1-C4, C2-H5
reaction energy: -74 kJ/mol

* * *

reactant: C#C[C@@H](CC)O[C@@H:1]1[O:2][O:3][C@@H:4]1Cl
product: C#CC(CC)O[CH:1]=[O:2].Cl[CH:4]=[O:3]
bonds: broken C1-C4, O2-O3
reaction energy: -328 kJ/mol

* * *

reactant: CC(C)[N:2](C#[CH:1])[O:3][CH2:4]C
product: CC(C)[N:2]=C=[CH2:1].C[CH:4]=[O:3]
bonds: broken N2-O3, C4-H5; formed C1-H5
reaction energy: -184 kJ/mol